Calculated reactions, lowest barriers found (gas phase, no zero-point energy; reactants and products apart; closed-shell steps only; from a machine-learned potential)

CC1OC2C(Br)[S+]3[C-]1C23

| product | barrier (kJ/mol) | reaction energy (kJ/mol) |
|---|---|---|
| CC1=C[C@@H]2S[C@H](Br)[C@@H]2O1 | 79 ± 3 | -226 ± 3 |
| CC1=CO[C@@H]2[C@H](Br)S[C@H]12 | 107 ± 3 | -212 ± 3 |
| CC1OC=C[C-]1/[S+]=C/Br | 112 ± 3 | -59 ± 3 |
| C/C=C1/S[C@@H](Br)[C@H]2O[C@@H]12 | 113 ± 3 | -178 ± 3 |

BC1=CNCN1.CCC(O)(O)P

| product | barrier (kJ/mol) | reaction energy (kJ/mol) |
|---|---|---|
| B[C@@H]1NCN[C@H]1O[C@@](O)(P)CC | 153 ± 4 | -5 ± 4 |
| C[C@@H]([C@@H]1[BH2-]C=[NH+]CN1)C(O)(O)P | 300 ± 4 | -43 ± 4 |

C[Se](=O)CCc1cccs1

| product | barrier (kJ/mol) | reaction energy (kJ/mol) |
|---|---|---|
| C=Cc1cccs1.C[Se]O | 106 ± 3 | 4 ± 3 |
| C[Se]CCC(=S)/C=C\C=O | 273 ± 3 | 7 ± 3 |

CC(=C=N)CSC=O

| product | barrier (kJ/mol) | reaction energy (kJ/mol) |
|---|---|---|
| C=C(C)C(=N)OC=S | 136 ± 2 | -12 ± 2 |
| C=C(C)C=N.O=C=S | 174 ± 2 | -85 ± 2 |
| CC(=C=[NH+]C=O)C[S-] | 187 ± 2 | 164 ± 2 |
| CC(=C=N)COC=S | 193 ± 2 | 48 ± 2 |
| C=C(C)C#N.O=CS | 204 ± 2 | -6 ± 2 |
| C=C1CSC(O)C1=N | 214 ± 2 | -39 ± 2 |
| C=O.CC(=C=N)C=S | 267 ± 2 | 117 ± 2 |

CC[C@@H]1CN[C@]1(C)C=N

| product | barrier (kJ/mol) | reaction energy (kJ/mol) |
|---|---|---|
| CC/C=C/N/C(C)=C\N | 252 ± 3 | -19 ± 3 |
| CC[C@@H]1C[NH2+][C@]1(C)[C-]=N | 254 ± 3 | 244 ± 3 |
| C#N.CC[C@@H]1CN[C@H]1C | 424 ± 9 | 52 ± 3 |

CC/C(=N/O)C(F)(Cl)C(N)=O

| product | barrier (kJ/mol) | reaction energy (kJ/mol) |
|---|---|---|
| CC/C(N=O)=C(\F)C(N)=O.Cl | 172 ± 3 | 122 ± 3 |
| CC/C(N=O)=C(/Cl)C(N)=O.F | 195 ± 3 | 99 ± 3 |
| CC/C(=N/O)C(F)Cl.N=C=O | 344 ± 4 | 49 ± 3 |

C/C(F)=C(/C)S.CC/N=C/CN

| product | barrier (kJ/mol) | reaction energy (kJ/mol) |
|---|---|---|
| C/C=N\[C@@H](CN)[C@@](C)(S)[C@H](C)F | 180 ± 4 | -83 ± 4 |

C=C(F)C(OC)C(=O)Br

| product | barrier (kJ/mol) | reaction energy (kJ/mol) |
|---|---|---|
| C=C(F)C(Br)OC.[C-]#[O+] | 181 ± 3 | 33 ± 3 |
| Br.C=C(F)C(=C=O)OC | 198 ± 3 | 137 ± 3 |
| C/C(F)=C/C(=O)Br.C=O | 216 ± 3 | 9 ± 3 |
| C=C(F)C(Br)(C=O)OC | 247 ± 3 | 38 ± 3 |
| CO[C@@]1(C(=O)Br)C[C@H]1F | 290 ± 3 | 30 ± 3 |
| CO/C=C(\F)CC(=O)Br | 294 ± 3 | -9 ± 3 |
| C=C(F)/C(OC)=C(\O)Br | 307 ± 3 | 55 ± 3 |
| C=C=C(OC)C(=O)Br.F | 311 ± 3 | 89 ± 3 |
| C#CC(OC)C(=O)Br.F | 329 ± 3 | 119 ± 3 |

C/C=C1\C[C@@H](O)C[C@@H]1[C@H](S)Br

| product | barrier (kJ/mol) | reaction energy (kJ/mol) |
|---|---|---|
| Br.C/C=C1\C[C@@H](O)C[C@@H]1C=S | 147 ± 3 | 74 ± 3 |
| CCC1=CCC(O)C1.S=CBr | 171 ± 3 | 98 ± 3 |
| CC[C@@]12C[C@@H](O)C[C@@H]1[C@@H](Br)S2 | 197 ± 9 | -27 ± 3 |
| C=C(CC)[C@H](CC=O)[C@H](S)Br | 220 ± 3 | 42 ± 3 |
| C/C=C1\CC=C[C@@H]1[C@H](S)Br.O | 296 ± 3 | 57 ± 3 |
| C/C=C(\C)[C@H](CC=O)[C@H](S)Br | 368 ± 3 | 40 ± 3 |
| C/C=C(\CC=O)[C@H](C)[C@H](S)Br | 369 ± 3 | 36 ± 3 |

C=CC(C)(/C=C\C)CO

| product | barrier (kJ/mol) | reaction energy (kJ/mol) |
|---|---|---|
| C=C[C@@H]1[C@H](C)[C@]1(C)CO | 170 ± 2 | 13 ± 2 |
| C/C=C\C(C)=C\C.C=O | 182 ± 2 | 65 ± 2 |
| C=C/C(C)=C\CC.C=O | 194 ± 2 | 58 ± 2 |
| C/C=C\[C@@]1(C)CO[C@@H]1C | 291 ± 2 | 18 ± 2 |
| C=C[C@@]1(C)CO[C@H]1CC | 302 ± 2 | 22 ± 2 |
| C=C[C@@]1(C)CO[C@@H](C)C1 | 315 ± 2 | -56 ± 2 |
| C[C@@H]1CC=C[C@]1(C)CO | 370 ± 2 | -79 ± 2 |

N=C=C(/C=C/N)CO

| product | barrier (kJ/mol) | reaction energy (kJ/mol) |
|---|---|---|
| N=C1C(CO)=CC1N | 140 ± 2 | 8 ± 2 |
| N#C/C(=C\CN)CO | 171 ± 2 | -82 ± 2 |
| C=C(C#N)/C=C/N.O | 209 ± 2 | -76 ± 2 |
| N=C=C1COC(N)C1 | 248 ± 2 | -33 ± 2 |
| C=O.N=C=C=CCN | 251 ± 2 | 161 ± 2 |
| N/C=C/C1(CO)C=N1 | 260 ± 2 | 71 ± 2 |
| NC1C=C(CO)C=N1 | 263 ± 2 | -83 ± 2 |

C[C@@H]1C=N[C@@]1(C)Cl

| product | barrier (kJ/mol) | reaction energy (kJ/mol) |
|---|---|---|
| C/C=C/N=C(\C)Cl | 136 ± 2 | -31 ± 2 |
| CC1=N[C@H](Cl)[C@H]1C | 202 ± 2 | -14 ± 2 |